Computed reactant, transition state and product (gas phase, electronic energies; from a machine-learned potential, ±2 kJ/mol)

COC([O-])(F)CCF → C=C.COC(=O)F.[F-]

15
reactant, positions in Å
C -0.4 -0.9 -0.4
C 1.1 -0.4 -0.2
O 1.9 -1.2 0.3
F 1.4 0.0 -1.7
C -1.0 -1.2 0.9
F -1.7 -0.2 1.4
H -1.0 -0.2 -1.0
H -0.3 -1.8 -1.0
H -0.2 -1.5 1.6
H -1.7 -2.1 0.8
C 0.4 1.9 -0.2
O 1.1 0.9 0.4
H 0.5 2.8 0.4
H -0.7 1.7 -0.1
H 0.7 2.1 -1.2

15
transition state, 175 kJ/mol above the reactant
C -0.6 -1.2 -0.3
C 1.7 -0.1 -0.5
O 2.5 -0.9 -0.2
F 1.4 0.2 -1.8
C -1.4 -1.2 0.9
F -1.2 0.2 1.7
H -1.0 -1.0 -1.3
H 0.2 -2.0 -0.3
H -1.2 -1.9 1.6
H -2.5 -1.1 0.7
C 0.4 1.8 -0.1
O 1.4 1.0 0.3
H 0.1 2.5 0.7
H -0.5 1.2 -0.4
H 0.7 2.5 -1.0

15
product, 45 kJ/mol relative to the reactant
C -1.0 -2.5 -1.5
C 1.9 0.7 0.3
O 2.8 -0.1 0.4
F 1.5 1.0 -0.9
C -1.0 -1.9 -0.3
F -2.0 0.8 0.2
H -1.5 -2.1 -2.3
H -0.5 -3.5 -1.6
H -0.5 -2.4 0.6
H -1.4 -0.9 -0.1
C 0.3 2.2 1.0
O 1.4 1.3 1.3
H 0.1 2.7 2.0
H -0.6 1.7 0.6
H 0.6 3.0 0.3

Changing bonds at start, saddle and product (Å; atoms numbered as listed): C1–C2 1.54, 2.54, 4.66; C5–F6 1.41, 1.56, 2.96